BrCBr with 8 partners: lowest computed barriers found (electronic energies, gas phase; relative to the pair in contact; products in contact; ±0.4 kcal/mol)

| partner | products | barrier (kcal/mol) | reaction energy (kcal/mol) |
|---|---|---|---|
| fluoride | FCBr.[Br-] | 5.4 | -35.4 |
| methanethiolate | CSCBr.[Br-] | 6.2 | -41.0 |
| cyanide | N#CCBr.[Br-] | 12.4 | -43.8 |
| chloride | ClCBr.[Br-] | 15.1 | -7.1 |
| nitrite | O=NOCBr.[Br-] | 15.1 | -16.9 |
| azide ion | [Br-].[N-]=[N+]=NCBr | 15.5 | -23.1 |
| borohydride | CBr.[BH3-]Br | 18.1 | -48.5 |
| methoxymethyl cation | C[O+](C)C(Br)Br | 35.1 | -2.6 |